Reactions found by calculation (electronic energies, gas phase; products apart; closed-shell steps only; machine-learned potential)

CC[C@@H:1](C)[C@:2](C)(C(C)C)[OH:3] → CC(C)[C:2](C)=[O:3].CC[CH2:1]C (fragmentation): broken C1-C2, O3-H4; formed C1-H4; barrier 3.62 ± 0.02 eV; ΔE 0.28 ± 0.02 eV

CC[C@@H](C)[C@@:1](C(C)C)([CH3:2])[OH:3] → CCC(C)[C:1](C(C)C)=[O:3].[CH4:2] (loss of methane): broken C1-C2, O3-H4; formed C2-H4; barrier 3.64 ± 0.02 eV; ΔE 0.12 ± 0.02 eV

CC[C@@H:1](C)[C@:2](C)(C(C)C)[OH:3] → CC[C@:1](C)([C@@H:2](C)C(C)C)[OH:3] (rearrangement): broken C1-H4, C2-O3; formed C1-O3, C2-H4; barrier 4.01 ± 0.02 eV; ΔE 0.05 ± 0.02 eV

CC[C@@H](C)[C@@](C)(O)[CH:1]([CH3:2])[CH3:3] → CC[C@@H](C)[C@@](C)(O)[CH:1]=[CH2:2].[CH4:3] (loss of methane): broken C1-C3, C2-H4; formed C3-H4; barrier 4.06 ± 0.09 eV; ΔE 0.85 ± 0.02 eV

CC[C@@H:1](C)[C@@:2](O)(C(C)C)[CH3:3] → CC/[C:1](C)=[C:2](/O)C(C)C.[CH4:3] (loss of methane): broken C1-H4, C2-C3; formed C3-H4; barrier 4.82 ± 0.02 eV; ΔE 0.64 ± 0.02 eV

CN1CO[N:3]([CH2:2][CH3:1])C(=[O:4])C1=O → CN1CO[N:3]=C([OH:4])C1=O.[CH2:1]=[CH2:2] (loss of ethylene): broken C1-H5, C2-N3; formed O4-H5; barrier 2.48 ± 0.03 eV; ΔE 1.27 ± 0.03 eV

CN1CO[N:3]([CH2:2][CH3:1])C(=O)C1=O → CN1CO[NH:3]C(=O)C1=O.[CH2:1]=[CH2:2] (loss of ethylene): broken C1-H4, C2-N3; formed N3-H4; barrier 3.59 ± 0.03 eV; ΔE 1.17 ± 0.03 eV

CCN1O[CH2:1][N:2](C)[C:3](=O)C1=O → CCN(O/[CH:1]=[N:2]/C)C(=O)[CH:3]=O (rearrangement): broken C1-H4, N2-C3; formed C3-H4; barrier 3.60 ± 0.03 eV; ΔE 1.04 ± 0.03 eV

CCN1C(=O)C(=O)[N:3]([CH3:4])[CH2:2][O:1]1 → CCN(C(=O)C(=O)[N:3]=[CH2:2])[O:1][CH3:4] (rearrangement): broken O1-C2, N3-C4; formed O1-C4; barrier 4.08 ± 0.03 eV; ΔE 1.00 ± 0.03 eV

C=CNCCO[CH:1]([Cl:2])[CH2:3]C → C=CNCCO/[CH:1]=[CH:3]/C.[ClH:2] (loss of hydrogen chloride): broken C1-Cl2, C3-H4; formed Cl2-H4; barrier 1.85 ± 0.03 eV; ΔE 0.96 ± 0.03 eV

CCC(Cl)O[CH2:4][CH2:3][NH:2]C=[CH2:1] → C([CH3:1])=[NH:2].CCC(Cl)O[CH:4]=[CH2:3] (fragmentation): broken N2-C3, C4-H5; formed C1-H5; barrier 2.65 ± 0.03 eV; ΔE 0.72 ± 0.03 eV

CCC(Cl)OCC[NH:2]C=[CH2:1] → CCC(Cl)OCC/[N:2]=C/[CH3:1] ([1,3] hydrogen shift): broken N2-H3; formed C1-H3; barrier 2.87 ± 0.03 eV; ΔE -0.18 ± 0.03 eV

N#C[C:2](Cl)([CH3:1])[O:3]C(F)=[O:4] → FC(=[O:3])[OH:4].N#C[C:2](Cl)=[CH2:1] (fragmentation): broken C1-H5, C2-O3; formed O4-H5; barrier 2.02 ± 0.03 eV; ΔE 0.41 ± 0.03 eV

C[C:1](C#N)([Cl:2])[O:3][C:4](=O)F → C[C:1](C#N)=[O:3].O=[C:4](F)[Cl:2] (fragmentation): broken C1-Cl2, O3-C4; formed Cl2-C4; barrier 2.31 ± 0.03 eV; ΔE 0.59 ± 0.03 eV

C[C:1](Cl)([C:2]#[N:3])[O:4]C(F)=[O:5] → C[C:1]1(Cl)[C:2]([O:5]C(F)=[O:4])=[N:3]1 (rearrangement): broken C1-O4; formed C1-N3, C2-O5; barrier 2.58 ± 0.03 eV; ΔE 1.41 ± 0.03 eV

N#C[C:2](OC(=O)F)([CH3:1])[Cl:3] → N#C[C:2](OC(=O)F)=[CH2:1].[ClH:3] (loss of hydrogen chloride): broken C1-H4, C2-Cl3; formed Cl3-H4; barrier 2.61 ± 0.03 eV; ΔE 0.68 ± 0.03 eV

C[C:1](Cl)(C#[N:2])[O:3]C(F)=[O:4] → C[C:1](Cl)=C=[N:2][O:4]C(F)=[O:3] ([3,3] sigmatropic shift): broken C1-O3; formed N2-O4; barrier 2.84 ± 0.03 eV; ΔE 2.47 ± 0.03 eV

C[C:1](OC(=O)F)([Cl:2])[C:3]#[N:4] → C[C:1]1(OC(=O)F)[C:3]([Cl:2])=[N:4]1 (rearrangement): broken C1-Cl2; formed C1-N4, Cl2-C3; barrier 2.86 ± 0.03 eV; ΔE 1.23 ± 0.03 eV

CC(=O)[C@H](C)[C@@H:1](C)[N:2](C)[OH:3] → CC(=O)C(C)/[C:1](C)=[N:2]/C.[OH2:3] (loss of water): broken C1-H4, N2-O3; formed O3-H4; barrier 2.72 ± 0.03 eV; ΔE -1.05 ± 0.03 eV

CC(=O)[C@@H](C)[C@H:1](C)[N:2](C)[OH:3] → CC(=O)C(C)/[C:1](C)=[N:2]\C.[OH2:3] (loss of water): broken C1-H4, N2-O3; formed O3-H4; barrier 2.87 ± 0.03 eV; ΔE -0.98 ± 0.03 eV

C[C@H]([C@@H](C)C([CH3:1])=[O:2])N(C)O → C[C@H]([C@@H](C)C(=[CH2:1])[OH:2])N(C)O ([1,3] hydrogen shift): broken C1-H3; formed O2-H3; barrier 3.15 ± 0.03 eV; ΔE 0.63 ± 0.03 eV

C[C@@H](N(C)O)[C@H:2]([C:1](C)=O)[CH3:3] → CC(N(C)O)[CH:2]=[CH2:3].C[CH:1]=O (loss of acetaldehyde): broken C1-C2, C3-H4; formed C1-H4; barrier 3.90 ± 0.04 eV; ΔE 1.39 ± 0.03 eV

C[C@@H](N(C)O)[C@@H:3](C)[C:2](=O)[CH3:1] → CC(N(C)O)[CH2:3]C.O=[C:2]=[CH2:1] (loss of ketene): broken C1-H4, C2-C3; formed C3-H4; barrier 4.20 ± 0.03 eV; ΔE 1.32 ± 0.03 eV

CC(=O)[C@H](C)[C@@H](C)[N:1]([CH3:2])[OH:3] → CC(=O)[C@H](C)[C@@H](C)[N:1]=[O:3].[CH4:2] (loss of methane): broken N1-C2, O3-H4; formed C2-H4; barrier 4.79 ± 0.03 eV; ΔE 0.79 ± 0.03 eV

CP[C@@H]1[C@@H:1]([PH2:2])[N:3]1C#[N:4] → CPC([CH:1]=[PH:2])[N:3]=C=[NH:4] (rearrangement): broken C1-N3, P2-H5; formed N4-H5; barrier 1.16 ± 0.02 eV; ΔE -0.39 ± 0.02 eV

C[PH:1][C@@H:2]1[C@@H](P)[N:3]1C#[N:4] → C/[P:1]=[CH:2]\C(P)[N:3]=C=[NH:4] (rearrangement): broken P1-H5, C2-N3; formed N4-H5; barrier 1.26 ± 0.02 eV; ΔE -0.35 ± 0.02 eV

C[PH:1][C@@H:2]1[C@@H](P)[N:3]1C#N → C/[P:1]=[CH:2]/C(P)[NH:3]C#N (rearrangement): broken P1-H4, C2-N3; formed N3-H4; barrier 2.12 ± 0.03 eV; ΔE -0.52 ± 0.02 eV

CP[C@@H:1]1N(C#N)[C@H:2]1P → CP/[CH:1]=[N+](/C#N)[CH-:2]P (ring opening): broken C1-C2; barrier 2.16 ± 0.03 eV; ΔE 1.15 ± 0.02 eV

CP[C@H]1[C@H:1]([PH2:2])[N:3]1C#N → CPC([CH:1]=[PH:2])[NH:3]C#N (rearrangement): broken C1-N3, P2-H4; formed N3-H4; barrier 2.18 ± 0.03 eV; ΔE -0.56 ± 0.02 eV